Substituent effects on [R]C=C with hydrogen bromide (addition), computed (gas phase, no zero-point energy; relative to separate molecules; lowest routes found; machine-learned potential)

R = bromo: Br.C=CBr → BrCCBr

| R | barrier (kcal/mol) | reaction energy (kcal/mol) |
|---|---|---|
| cyclopropyl | 36.9 ± 0.4 | -20.4 ± 0.5 |
| benzyl | 37.0 ± 0.7 | -22.6 ± 0.7 |
| acetyl | 37.5 ± 0.4 | -20.3 ± 0.5 |
| propargyl | 38.2 ± 0.4 | -22.4 ± 0.5 |
| methylsulfonyl | 38.5 ± 0.5 | -22.6 ± 0.5 |
| carboxy | 38.6 ± 0.4 | -20.3 ± 0.5 |
| oxiranyl | 38.9 ± 0.4 | -21.1 ± 0.5 |
| 4-(trifluoromethyl)phenyl | 39.0 ± 0.9 | -19.2 ± 0.9 |
| 2-thienyl | 40.0 ± 0.6 | -18.2 ± 0.6 |
| bromo | 41.8 ± 0.3 | -23.4 ± 0.3 |
| cyano | 42.7 ± 0.4 | -20.0 ± 0.4 |
| fluoro | 45.8 ± 0.3 | -20.2 ± 0.3 |